Hydrogen shift, carried by another molecule: 4 computed examples (gas phase, no zero-point energy; reactants and products apart; ±3 kJ/mol)

barrier, reaction energy in kJ/mol
C=C(O)C(C)N.O[C]C1=NS1>>C=C(O)C(C)N.O=CC1=NS1  -26  -199
NP1CCC1O.OC1=CN1>>NP1CCC1O.O=C1CN1  99  -195
CC1(F)NCN1.CCC#CNS>>CC1(F)NCN1.CCC=C=NS  138  -60
C=C(P)CO.N=C=C(Cl)CO>>C=C(P)CO.N#CC(Cl)CO  158  -109